[1,5] hydrogen shift, calculated barrier and reaction energy (gas phase, no zero-point energy; closed-shell steps only; machine-learned potential, ±3 kJ/mol)

barrier, reaction energy in kJ/mol
- CNC1=C(C)C(N=O)=CC1 → CNC1=CCC(N=O)=C1C: 132, -29
- C=C(O)/C(=C/CCl)N=N → C=C(O)C(/C=C\Cl)=N/N: 181, -50
- C=C(N)OC(C)[SiH3] → CC(=[NH2+])OC(C)[SiH2-]: 187, +128
- CN/C=C(\Cl)C=S → C/N=C/C(Cl)=C/S: 285, +19
- OCC#C/C(S)=C\S → OC=C=C=C(S)CS: 287, +30
- N[C@H]1C2=C(NCC=C2)[C@@H]1Br → NC1C2=CCCNC2=C1Br: 331, +5